Computed reactions and barriers (electronic energies, gas phase; relative to separate molecules; from a machine-learned potential)

C=C1C(O)=C[CH:2]([CH:3]=O)[BH:1]1 → C=C1C(=[OH+])C=[CH:2][BH-:1]1[CH:3]=O ([1,2] shift of a group): broken C2–C3; formed B1–C3; barrier 1.01 ± 0.03 eV, energy change 0.77 ± 0.03 eV

OC1=[CH:4]C([CH:2]=[O:3])BC1=[CH2:1] → OC1=C2B[C@@H]3[C@H:2]([O:3][CH2:1]2)[C@H:4]13 (rearrangement): formed C1–O3, C2–C4; barrier 2.57 ± 0.03 eV, energy change 2.39 ± 0.03 eV

O=[CH:4][CH:3]1C=C(O)C(=[CH2:1])[BH:2]1 → [O+]#[C:4][BH-:2]1C([CH3:1])=C(O)C=[CH:3]1 (rearrangement): broken C3–C4, C4–H5; formed C1–H5, B2–C4; barrier 3.11 ± 0.09 eV, energy change -0.47 ± 0.03 eV

CC(=N)O[CH:1]=[O:2].CSC(=[CH2:3])[CH2:4]Cl → CS/C([CH2:3][CH:1](OC(C)=N)[OH:2])=[CH:4]\Cl (addition): broken C4–H5; formed C1–C3, O2–H5; barrier 1.60 ± 0.04 eV, energy change -0.22 ± 0.04 eV

CSC(=[CH2:3])[CH2:4]Cl.C[C:1](OC=O)=[NH:2] → CS/C([CH2:3][C:1](C)(OC=O)[NH2:2])=[CH:4]\Cl (addition): broken C4–H5; formed C1–C3, N2–H5; barrier 1.70 ± 0.04 eV, energy change -0.88 ± 0.04 eV

CC(=[NH:1])[O:2][CH:3]=O.CS[C:5](CCl)=[CH2:4] → CS[C:5](CCl)([CH:3]=O)[CH2:4][NH:1]C(C)=[O:2] (two become one): broken O2–C3; formed N1–C4, C3–C5; barrier 1.92 ± 0.04 eV, energy change -1.30 ± 0.04 eV

ClC1C[CH:1]=[CH:2]C1.FC1O/[C:4]1=C\[NH2:3] → F[C@@H]1O[C@@:4]1(C=[NH:3])[C@H:1]1C[C@@H](Cl)C[CH2:2]1 (addition): broken N3–H5; formed C1–C4, C2–H5; barrier 1.10 ± 0.04 eV, energy change -1.70 ± 0.04 eV